Calculated reactions (gas phase, electronic energies; relative to separate molecules)

CC(C=[C:1]=O)=[O:2].COC=[CH2:3]>>CO/C=[CH:3]\[C:1](=O)/C=C(/C)[OH:2]
broken C3–H4; formed C1–C3, O2–H4
barrier 19.3 ± 0.5 kcal/mol, energy change -25.5 ± 0.4 kcal/mol

CO[CH:4]=[CH2:3].O=C=CC([CH3:1])=[O:2]>>CO[CH:4]([O:2]C(C=C=O)=[CH2:1])[CH3:3]
broken C1–H5; formed O2–C4, H5–C3
barrier 39.4 ± 0.5 kcal/mol, energy change -3.0 ± 0.4 kcal/mol

CC(=O)C[CH:1]=[C:2]=O.CO[CH:4]=[CH2:3]>>CO[C@@H:4]1[C@H:1](CC(C)=O)[C:2](=O)[CH2:3]1
formed C1–C4, C2–C3
barrier 21.0 ± 0.4 kcal/mol, energy change -24.6 ± 0.4 kcal/mol

CC(=O)C[CH:1]=C=[O:2].CO[CH:4]=[CH2:3]>>CO[CH2:4][CH2:3][O:2]C#[C:1]CC(C)=O
broken C1–H5; formed O2–C3, H5–C4
barrier 54.2 ± 0.5 kcal/mol, energy change 19.6 ± 0.5 kcal/mol

C=[CH:3]OC.CC(=O)CC=[C:1]=[O:2]>>C=[C:3](OC)/[C:1](=C\CC(C)=O)[OH:2]
broken C3–H4; formed C1–C3, O2–H4
barrier 65.5 ± 2.0 kcal/mol, energy change -20.0 ± 0.4 kcal/mol

CO[CH:4]=[CH2:3].O=[C:1]=C[CH2:2]Cl>>CO[CH2:4][CH2:3][C:1](=O)/C=[CH:2]/Cl
broken C2–H5; formed C1–C3, H5–C4
barrier 36.6 ± 0.6 kcal/mol, energy change -26.0 ± 0.6 kcal/mol

CO[CH:4]=[CH2:3].ClC[CH:1]=C=[O:2]>>CO[CH:4]([O:2]C#[C:1]CCl)[CH3:3]
broken C1–H5; formed O2–C4, H5–C3
barrier 39.9 ± 0.7 kcal/mol, energy change 9.7 ± 0.6 kcal/mol

CO[CH:4]=[CH2:3].O=[C:1]=C[CH2:2]Cl>>CO[CH:4]([C:1](=O)/C=[CH:2]/Cl)[CH3:3]
broken C2–H5; formed C1–C4, H5–C3
barrier 46.1 ± 0.7 kcal/mol, energy change -26.4 ± 0.6 kcal/mol

CO[CH:3]=[CH2:2].O=C=[CH:1]CCl>>CO[CH2:3][CH2:2][C:1](=C=O)CCl
broken C1–H4; formed C1–C2, H4–C3
barrier 74.2 ± 0.6 kcal/mol, energy change -21.2 ± 0.6 kcal/mol